Isomers, calculated energies in kJ/mol (electronic energies, gas phase; best shapes found; from a machine-learned potential, ±2 kJ/mol)

isomer,energy
C=C1CC(C)C(C)=N1,0
C=C=NC(C)=C(C)C,116
CC=C=N/C(C)=C/C,125
C=C=N[C@]1(C)C[C@@H]1C,158
C#C/N=C(/C)C(C)C,159
C#CNC(=C)C(C)C,187